Lowest calculated barriers found (gas phase, no zero-point energy; relative to the pair in contact; products in contact; machine-learned potential)

{
 "reactant": "NC#C[O-].O",
 "reactions_kcal_mol": [
  {
   "product": "N[C-]=C(O)O",
   "reaction_energy": 22.4,
   "barrier": 46.5,
   "error": 0.3,
   "type": "addition"
  }
 ]
}

---

{
 "reactant": "C=CB(O)O.C=[N+]([O-])[O-]",
 "reactions_kcal_mol": [
  {
   "product": "C=CB([O-])O.C[N+](=O)[O-]",
   "reaction_energy": 8.7,
   "barrier": 11.0,
   "error": 0.6,
   "type": "hydrogen transfer between molecules"
  },
  {
   "product": "O=[N+]([O-])CCC=[B-](O)O",
   "reaction_energy": 14.1,
   "barrier": 20.9,
   "error": 0.6,
   "type": "addition"
  }
 ]
}

---

{
 "reactant": "C#CS(C)(=O)=O.C=[N+]([O-])[O-]",
 "reactions_kcal_mol": [
  {
   "product": "CS(=O)([O-])=C=CC[N+](=O)[O-]",
   "reaction_energy": -24.0,
   "barrier": 8.4,
   "error": 0.7,
   "type": "addition"
  },
  {
   "product": "C=[N+]([O-])OC=C=S(C)(=O)[O-]",
   "reaction_energy": 1.7,
   "barrier": 15.7,
   "error": 0.7,
   "type": "addition"
  },
  {
   "product": "C#CS(=O)[O-].C=[N+]([O-])OC",
   "reaction_energy": 13.0,
   "barrier": 36.2,
   "error": 0.8,
   "type": "substitution at carbon"
  },
  {
   "product": "C#CS(C)=O.C=O.O=N[O-]",
   "reaction_energy": 2.4,
   "barrier": 68.2,
   "error": 0.7,
   "type": "loss of formaldehyde"
  }
 ]
}